Computed reactions, easiest found (gas phase, no zero-point energy; products apart, ions in contact; closed-shell steps only)

reaction, barrier, reaction energy (eV)
C=NC(Br)(ON)SC>>C[S+]1CN=C1ON.[Br-],1.79 ± 0.03,+1.41 ± 0.03
C=NC(Br)(ON)SC>>C/N=C(\Br)ON.C=S,1.84 ± 0.03,+0.75 ± 0.02
C=NC(Br)(ON)SC>>C/N=C(\Br)SC.N=O,1.90 ± 0.02,+0.76 ± 0.09
C=NC(Br)(ON)SC>>C=NC(C)(ON)SBr,2.14 ± 0.03,-0.19 ± 0.02
C=NC(Br)(ON)SC>>C/N=C(/Br)SC.N=O,2.17 ± 0.02,+0.99 ± 0.09